Isomers, calculated energies in kcal/mol (gas phase, electronic energies; best shapes found; machine-learned potential, ±0.6 kcal/mol)

C=N[SiH2]C(/C=N/C)CC < C=N[SiH2]/C(=C\NC)CC < CCC(/C=N/C)=[SiH]/NC < CCC1=CN(C)N(C)[SiH2]1 < CCC1=CN(C)[NH+](C)[SiH-]1 < [CH2-][N+]1=CC(CC)[SiH2]N1C
0.0, 1.0, 7.5, 9.4, 40.9, 44.6